Easiest calculated reactions found for O=C(O)CCS(=O)(=O)Cl, by partner (gas phase, no zero-point energy; relative to separate molecules; products apart, ions in contact; closed-shell steps only; ±4 kJ/mol)

boron trifluoride: F.O=C(CCS(=O)(=O)Cl)OB(F)F, barrier 142 kJ/mol, ΔE 55 kJ/mol
hydrazine: NNC(O)(O)CCS(=O)(=O)Cl, barrier 146 kJ/mol, ΔE -10 kJ/mol
hydrogen cyanide: N=COC(=O)CCS(=O)(=O)Cl, barrier 109 kJ/mol, ΔE -7 kJ/mol
methyl vinyl ether: COC(C)OS(=O)(Cl)=CCC(=O)O, barrier 186 kJ/mol, ΔE 100 kJ/mol
methylenetrimethylphosphorane: CP1(C)(C)CC(O)(CCS(=O)(=O)Cl)O1, barrier 25 kJ/mol, ΔE -79 kJ/mol
dimethylamine: CN(C)S(=O)(=O)CCC(=O)O.Cl, barrier 76 kJ/mol, ΔE -41 kJ/mol
water: O=S(=O)(Cl)CCC(O)(O)O, barrier 177 kJ/mol, ΔE 1 kJ/mol
hydroxyborane: O=S(=O)(Cl)CCC(O)OBO, barrier 76 kJ/mol, ΔE -151 kJ/mol
aniline: Cl.O=C(O)CCS(=O)(=O)Nc1ccccc1, barrier 124 kJ/mol, ΔE -20 kJ/mol
vinyl alcohol: O=CCS(=O)(=[OH+])CCC(=O)O.[Cl-], barrier 186 kJ/mol, ΔE 90 kJ/mol
pyrrole: O=S(=O)(Cl)CCC(O)(O)n1cccc1, barrier 240 kJ/mol, ΔE 8 kJ/mol